Loss of methanethiol: 6 computed examples (electronic energies, gas phase; products apart; closed-shell steps only; machine-learned potential, ±0.7 kcal/mol)

(reaction energy, barrier; kcal/mol)
CSC(O)C(=N)SC(=O)F>>CS.N=C(C=O)SC(=O)F  18  49
CCCC(O)(CC)CS>>CCCC(=O)CC.CS  11  89
CCOCC(O)CS>>CCOCC=O.CS  19  97
COCPC(C)(O[SiH3])SC>>COC/P=C(\C)O[SiH3].CS  19  54
CCC(/C(C)=C\O)=C(\O)SC>>CCC(=C=O)/C(C)=C\O.CS  18  51
CS/C(O)=C\CN>>CS.NCC=C=O  15  46